Isomers by computed energy, eV (gas phase, electronic energies; best shapes found; ±0.02 eV)

| isomer | energy |
|---|---|
| BC(=N)/C=C\CC | 0.00 |
| B/C(=C/C=C)NC | 0.06 |
| BC(/C=C/C)=N\C | 0.25 |
| C=C[C@H]1B[C@@H]1NC | 1.22 |

---

| isomer | energy |
|---|---|
| CCC1(F)CC(=O)SB1C | 0.00 |
| C=C(O)SB(C)/C(F)=C\C | 1.57 |
| C[B-]1=C(F)C(C)CC(O)=[S+]1 | 2.20 |

---

| isomer | energy |
|---|---|
| C/C(Cl)=C1\C=COC1 | 0.00 |
| C=C(Cl)C1=CCOC1 | 0.36 |
| C=CC(C=O)C(=C)Cl | 0.56 |

---

| isomer | energy |
|---|---|
| C[C@@]1(O)N[C@H](O)CCO1 | 0.00 |
| C[C@]1(O)OCC[C@H]1NO | 1.59 |
| CC(=O)C(CCO)NO | 1.86 |
| C=CC(NO)C(C)(O)O | 2.01 |

---

| isomer | energy |
|---|---|
| C=CC(=O)[SiH](N)N=C | 0.00 |
| C=N[SiH](N)C1=CCO1 | 0.86 |
| CN1[Si@H](N)[C@]12C=CO2 | 1.62 |
| C=N[SiH](N)C1=[O+][CH-]C1 | 2.67 |

---

| isomer | energy |
|---|---|
| C=C1NCNC1=O | 0.00 |
| [CH2-]/[NH+]=C1/OCC1=N | 3.29 |
| C1NC2=C(N1)OC2 | 3.35 |